Computed reactions and their energies (electronic energies, gas phase; products apart; closed-shell steps only)

{
  "reactant": "CSN[SiH3]",
  "reactions_kcal_mol": [
    {
      "product": "C=S.N[SiH3]",
      "reaction_energy": 16.3,
      "error": 0.3
    },
    {
      "product": "CS[SiH2]N",
      "reaction_energy": -35.8,
      "error": 0.3
    },
    {
      "product": "C.[SiH2]=[NH+][S-]",
      "reaction_energy": 41.0,
      "error": 2.0,
      "type": "loss of methane"
    },
    {
      "product": "CS.N=[SiH2]",
      "reaction_energy": 32.8,
      "error": 0.3,
      "type": "loss of methanethiol"
    }
  ]
}